Calculated reactions, lowest barriers found (electronic energies, gas phase; reactants and products apart)

Start: CP1C(=O)C1C(S)=C=O
→ C/P=C1/C=C(S)C(=O)O1: barrier 5.3 ± 0.7 kcal/mol, ΔE -42.7 ± 0.7 kcal/mol
→ C/P=C1\C=C(S)C(=O)O1: barrier 9.0 ± 0.6 kcal/mol, ΔE -40.7 ± 0.7 kcal/mol
→ CP1C(=O)[C@H]1[C@H]1SC1=O: barrier 44.2 ± 0.6 kcal/mol, ΔE -0.8 ± 0.7 kcal/mol
→ C=PC(=O)/C=C(\S)C=O: barrier 46.7 ± 0.6 kcal/mol, ΔE -11.6 ± 0.7 kcal/mol
→ CP1C2=C(S)C(=O)OC21: barrier 51.4 ± 0.6 kcal/mol, ΔE -8.2 ± 0.7 kcal/mol
Start: NBC1=C[SiH2]C(Br)N=C1
→ NBC1=CN=C[SiH2]C1Br: barrier 18.8 ± 0.7 kcal/mol, ΔE -0.3 ± 0.6 kcal/mol
→ NBC1=CN=C[SiH](Br)C1: barrier 35.5 ± 0.7 kcal/mol, ΔE -36.6 ± 0.6 kcal/mol
→ NBC1=CN=C(Br)[SiH2]C1: barrier 36.9 ± 0.6 kcal/mol, ΔE -5.9 ± 0.6 kcal/mol
→ NBC1=C[SiH](Br)C=[NH+][CH-]1: barrier 49.3 ± 0.6 kcal/mol, ΔE -32.5 ± 0.6 kcal/mol
→ NBC1=CN2[C@H](Br)[Si@H]2C1: barrier 56.2 ± 0.6 kcal/mol, ΔE 8.2 ± 0.7 kcal/mol
→ NBC1=C[SiH2]C(Br)=[NH+][CH-]1: barrier 59.2 ± 0.6 kcal/mol, ΔE 9.1 ± 0.6 kcal/mol
Start: NC1=C(C(N)F)CSCC1
→ F.N=C1CCSC/C1=C/N: barrier 24.1 ± 0.8 kcal/mol, ΔE 8.5 ± 0.7 kcal/mol
→ C=C(N)C(=C)C(N)F.C=S: barrier 48.0 ± 0.7 kcal/mol, ΔE 49.0 ± 0.7 kcal/mol
→ C=C/C(N)=C(\CS)C(N)F: barrier 74.7 ± 0.7 kcal/mol, ΔE 19.0 ± 0.7 kcal/mol
→ N=C1CCSC[C@H]1[C@@H](N)F: barrier 78.9 ± 0.7 kcal/mol, ΔE -1.8 ± 0.7 kcal/mol
Start: C=C[C@H]1S[C@@]1(S)CNC
→ C=CC(S)C(=S)CNC: barrier 37.6 ± 0.6 kcal/mol, ΔE 1.3 ± 0.6 kcal/mol
→ C/C=C\S/C(S)=C/NC: barrier 48.2 ± 0.7 kcal/mol, ΔE -4.9 ± 0.7 kcal/mol
→ C=CC([S-])C(=[SH+])CNC: barrier 52.7 ± 2.1 kcal/mol, ΔE 45.6 ± 0.7 kcal/mol
→ C[C@H]1[C@H]2S[C@@]2(S)CN1C: barrier 54.2 ± 0.7 kcal/mol, ΔE -15.4 ± 0.6 kcal/mol
Start: C=C(C#COC(F)[SiH3])C(C)C
→ C=C(C#COC[SiH2]F)C(C)C: barrier 39.5 ± 0.8 kcal/mol, ΔE -49.4 ± 0.8 kcal/mol
→ C=C(C1=COC(F)[SiH2]1)C(C)C: barrier 48.5 ± 2.1 kcal/mol, ΔE -49.9 ± 0.8 kcal/mol
→ C=C=C=COC(F)[SiH3].C=CC: barrier 64.1 ± 0.8 kcal/mol, ΔE 27.0 ± 0.8 kcal/mol
→ C[C@H]1C[C@]1(C)C#CO[C@@H](F)[SiH3]: barrier 80.8 ± 2.1 kcal/mol, ΔE 8.5 ± 0.8 kcal/mol
→ C[C@H]1C[C@@]1(C)C#CO[C@@H](F)[SiH3]: barrier 81.8 ± 2.1 kcal/mol, ΔE 7.2 ± 0.8 kcal/mol
Start: CBC=C=NN.CBNC1=CC1
→ CBNC1(B(C)C=C=NN)CC1: barrier 6.0 ± 0.8 kcal/mol, ΔE -58.6 ± 0.8 kcal/mol
→ C/B=C/C(=N\N)C1(NBC)CC1: barrier 26.7 ± 0.8 kcal/mol, ΔE -43.5 ± 0.8 kcal/mol